Easiest reactions found, calculated (gas phase, electronic energies; relative to the pair in contact; products in contact)

Reactant: C#CCCOC.C[O-]
Product: CO.[CH-]=C=CCOC
Barrier: 3 ± 1 kcal/mol
Reaction energy: -3 ± 1 kcal/mol

Reactant: C#CCCOC.C[O-]
Product: [CH-]=C(CCOC)OC
Barrier: 18 ± 1 kcal/mol
Reaction energy: -3 ± 1 kcal/mol

Reactant: C#CCCOC.C[O-]
Product: COCOC.[CH-]=C=C
Barrier: 47 ± 1 kcal/mol
Reaction energy: 8 ± 1 kcal/mol

---

Reactant: C=[O+]C.COCOC(F)(F)F
Product: C=O.C=[O+]C.CF.O=C(F)F
Barrier: 54 ± 1 kcal/mol
Reaction energy: 13 ± 1 kcal/mol

---

Reactant: C=[O+]C.COCCO
Product: COCC[OH+]COC
Barrier: 1 ± 1 kcal/mol
Reaction energy: -16 ± 1 kcal/mol

Reactant: C=[O+]C.COCCO
Product: C=O.COCC[OH+]C
Barrier: 48 ± 1 kcal/mol
Reaction energy: -8 ± 1 kcal/mol

Reactant: C=[O+]C.COCCO
Product: C.COCC[OH2+].[C-]#[O+]
Barrier: 79 ± 1 kcal/mol
Reaction energy: -10 ± 1 kcal/mol

---

Reactant: C=[O+]C.COCC(F)(F)F
Product: C=O.C[O+](C)CC(F)(F)F
Barrier: 49 ± 1 kcal/mol
Reaction energy: 0 ± 1 kcal/mol

---

Reactant: CCCOC.O=[N+]=O
Product: CC/C=[O+]/C.O=[NH+][O-]
Barrier: 24 ± 1 kcal/mol
Reaction energy: -36 ± 1 kcal/mol

Reactant: CCCOC.O=[N+]=O
Product: CO[N+](=O)[O-].C[CH+]C
Barrier: 27 ± 1 kcal/mol
Reaction energy: 10 ± 1 kcal/mol

Reactant: CCCOC.O=[N+]=O
Product: C[OH+]CCC[N+](=O)[O-]
Barrier: 30 ± 1 kcal/mol
Reaction energy: -45 ± 1 kcal/mol

---

Reactant: COCC(=O)OC.O=[N+]=O
Product: C/[O+]=C1/COCO1.O=[NH+][O-]
Barrier: 22 ± 1 kcal/mol
Reaction energy: -26 ± 1 kcal/mol

Reactant: COCC(=O)OC.O=[N+]=O
Product: COC(=O)/C=[O+]/C.O=[NH+][O-]
Barrier: 35 ± 1 kcal/mol
Reaction energy: -12 ± 1 kcal/mol

Reactant: COCC(=O)OC.O=[N+]=O
Product: COC(/C(O)=[O+]/C)[N+](=O)[O-]
Barrier: 61 ± 2 kcal/mol
Reaction energy: -25 ± 1 kcal/mol

---

Reactant: COCCOC.O=[N+]=O
Product: CO[N+](=O)[O-].C[O+]1CC1
Barrier: 17 ± 1 kcal/mol
Reaction energy: 3 ± 1 kcal/mol

Reactant: COCCOC.O=[N+]=O
Product: COCC(OC)[N+](=O)O
Barrier: 28 ± 1 kcal/mol
Reaction energy: -45 ± 1 kcal/mol

Reactant: COCCOC.O=[N+]=O
Product: COCCO[N+](=O)OC
Barrier: 45 ± 1 kcal/mol
Reaction energy: -9 ± 1 kcal/mol

Reactant: COCCOC.O=[N+]=O
Product: C.C/[O+]=C/CO[N+](=O)[O-]
Barrier: 50 ± 1 kcal/mol
Reaction energy: -5 ± 1 kcal/mol

---

Reactant: COCC1CC1.O=[N+]=O
Product: CO[N+](=O)[O-].[CH2+]C1CC1
Barrier: 9 ± 1 kcal/mol
Reaction energy: 2 ± 1 kcal/mol

---

Reactant: COC[N+](=O)[O-].O=[N+]=O
Product: COCN([O-])[O+]=O.N#[O+]
Barrier: 47 ± 1 kcal/mol
Reaction energy: 34 ± 1 kcal/mol

---

Reactant: COCNC(C)=O.O=[N+]=O
Product: COC/[NH+]=C(/C)O[N+](=O)[O-]
Barrier: 6 ± 2 kcal/mol
Reaction energy: -23 ± 1 kcal/mol

Reactant: COCNC(C)=O.O=[N+]=O
Product: CO/C(C)=[NH+]\CO[N+](=O)[O-]
Barrier: 20 ± 1 kcal/mol
Reaction energy: -41 ± 1 kcal/mol

---

Reactant: COC.O=[N+]=O
Product: C=[O+]C.O=NO
Barrier: 34 ± 1 kcal/mol
Reaction energy: -31 ± 1 kcal/mol

Reactant: COC.O=[N+]=O
Product: CO[N+](=O)OC
Barrier: 43 ± 1 kcal/mol
Reaction energy: -6 ± 1 kcal/mol

---

Reactant: COCO.O=[N+]=O
Product: C[OH+]CO[N+](=O)[O-]
Barrier: 47 ± 1 kcal/mol
Reaction energy: 1 ± 1 kcal/mol

Reactant: COCO.O=[N+]=O
Product: CO[N+](=O)OCO
Barrier: 48 ± 1 kcal/mol
Reaction energy: -4 ± 1 kcal/mol